Computed reactant, transition state and product (gas phase, electronic energies; ±3 kJ/mol)

N/C=N/[C@H]1N[C@]1(Cl)CBr → N=C(/C=N\C(N)Cl)CBr

16
reactant, positions in Å
N 1.901 2.445 1.298
C 1.383 1.385 0.613
N 0.252 1.454 0.034
C -0.187 0.317 -0.682
N 0.574 -0.953 -0.625
C -0.729 -0.887 -0.015
Cl -0.732 -0.959 1.750
C -1.898 -1.699 -0.509
Br -2.015 -1.754 -2.447
H 2.616 2.256 1.974
H 1.262 3.188 1.519
H 2.020 0.503 0.567
H -0.647 0.558 -1.633
H 0.523 -1.448 -1.510
H -2.832 -1.280 -0.153
H -1.804 -2.731 -0.187

16
transition state, 111 kJ/mol above the reactant
N 1.458 2.221 1.683
C 1.199 1.330 0.742
N 0.326 1.576 -0.200
C -0.301 0.612 -0.828
N 0.802 -1.104 -0.870
C -0.397 -0.786 -0.382
Cl -0.497 -0.751 1.712
C -1.647 -1.587 -0.617
Br -2.027 -1.746 -2.531
H 2.131 2.017 2.396
H 0.856 3.018 1.791
H 1.819 0.439 0.700
H -0.778 0.846 -1.772
H 0.777 -1.968 -1.411
H -2.518 -1.127 -0.168
H -1.515 -2.598 -0.248

16
product, -7 kJ/mol relative to the reactant
N 1.310 2.137 1.766
C 0.755 1.046 1.097
N 0.025 1.534 -0.048
C -0.320 0.710 -0.954
N 1.092 -1.222 -0.936
C -0.098 -0.770 -0.955
Cl -0.485 0.082 2.135
C -1.338 -1.614 -0.978
Br -2.191 -1.489 -2.726
H 1.770 1.883 2.626
H 0.635 2.873 1.913
H 1.500 0.291 0.872
H -0.886 1.109 -1.791
H 1.090 -2.242 -0.955
H -2.070 -1.271 -0.254
H -1.104 -2.662 -0.817

Changing bonds at start, saddle and product (Å; atoms numbered as listed): C4–N5 1.48, 2.04, 2.39; C6–Cl7 1.77, 2.10, 3.23; C2–Cl7 3.36, 2.85, 1.88